Computed activation energies (gas phase, no zero-point energy; relative to separate molecules; closed-shell steps only; machine-learned potential, ±3 kJ/mol)

Reactions of COCSC(N)(F)C=C=O

| product | barrier (kJ/mol) |
|---|---|
| COCS/C(F)=C\C(N)=O | 163 |
| COC=S.N/C(F)=C/C=O | 196 |
| COCS.N=C(F)C=C=O | 207 |
| COCSC(=N)CC(=O)F | 280 |

Reactions of C=CN(C)C.CS(=O)/C=C\C#N

| product | barrier (kJ/mol) |
|---|---|
| CN(C)CCO[S+](C)/[C-]=C\C#N | 302 |

Reactions of C1=CCC=C1.N#C/C=C/C1CO1

| product | barrier (kJ/mol) |
|---|---|
| N#C[C@@H]1[C@@H]([C@H]2CO2)[C@@H]2C=C[C@H]1C2 | 60 |
| N#CC[C@@H](C1C=CC=C1)[C@@H]1CO1 | 125 |
| C1=C[C@@H]([C@H]2CO2)[C@H]2C=CC[C@H]2N=1 | 167 |

Reactions of C=CC(S)(Cl)C(=O)C#N

| product | barrier (kJ/mol) |
|---|---|
| C=CC(=S)C(=O)C#N.Cl | 154 |
| C=C[C@@]1(Cl)S[C@@]1(O)C#N | 155 |
| O=C=C=NC/C=C(/S)Cl | 190 |
| O=C=C=NC/C=C(\S)Cl | 205 |
| C/C=C(/Cl)SC(=O)C#N | 249 |
| C=CC1(Cl)SC(=N)C1=O | 266 |